Isomers by computed energy, kJ/mol (gas phase, no zero-point energy; best shapes found; ±3 kJ/mol)

| isomer | energy |
|---|---|
| C=NC1=CNC(=O)CC1 | 0 |
| C=NC1=CN=C(O)CC1 | 45 |
| C=NC1=CCC(O)N=C1 | 96 |
| C/N=C1/[C@@H]2N=C(O)C[C@H]12 | 153 |
| C=N[C@H]1C=N[C@@]2(O)C[C@@H]12 | 164 |
| OC12CCC(=NC1)C=N2 | 251 |

---

| isomer | energy |
|---|---|
| C=C(CC)C1=NCC1 | 0 |
| C=NCCC#CCC | 66 |
| C=C=C(CC)CN=C | 72 |
| CCC1=C2CCN2C1 | 175 |

---

| isomer | energy |
|---|---|
| C=C/C(C)=C/C(C)C#N | 0 |
| C=C/C(C)=C\C(C)C#N | 1 |
| CC1=CC[C@H]1[C@@H](C)C#N | 28 |

---

| isomer | energy |
|---|---|
| C=C1CCC(NC(=O)C=O)C1 | 0 |
| O=C/C=N/C1C=C(CO)CC1 | 109 |
| O=C=CNC1C=C(CO)CC1 | 159 |
| O=C[C@H]1N[C@@H]2C=C(CC2)CO1 | 211 |
| O=C[C@H]1[NH2+][C@@H]2[C-]=C(CC2)CO1 | 471 |

---

| isomer | energy |
|---|---|
| COc1ccc(C(C)(N)C#N)cc1 | 0 |
| COC1=CC[C@]2(C=C1)N[C@@]2(C)C#N | 166 |
| COC1=C[C@H]2N[C@](C)(C#N)C2=CC1 | 190 |

---

| isomer | energy |
|---|---|
| CC1(C)CC(=O)CC1(N)C#N | 0 |
| C=C1C[C@](C)(O)C[C@]1(N)C#N | 66 |
| C=C1CC(N)(C#N)C(C)(C)O1 | 70 |
| C=C(C)C(N)(C#N)CC(C)=O | 77 |
| C=C(O)CC(N)(C#N)C(=C)C | 140 |